C=NCc1ccccc1 with 6 partners: lowest calculated barriers found (gas phase, no zero-point energy; relative to separate molecules; closed-shell steps only; machine-learned potential, ±0.8 kcal/mol)

| partner | products | barrier (kcal/mol) | reaction energy (kcal/mol) |
|---|---|---|---|
| methanethiol | CSCNCc1ccccc1 | 31 | -21 |
| hydrogen cyanide | N=CC/N=C/c1ccccc1 | 33 | -17 |
| dimethylamine | CN(C)CNCc1ccccc1 | 37 | -19 |
| pyridine | C1=CCC(C/N=C/c2ccccc2)N=C1 | 43 | -1 |
| hydroxyborane | C=NCC1=CCC=CC1BO | 44 | 0 |
| hydroxylamine | NOCNCc1ccccc1 | 45 | -16 |